Addition, calculated reaction energy (gas phase, electronic energies; relative to separate molecules; closed-shell steps only)

(reaction energy; kJ/mol)
CCC(=O)C#[PH2].N[C@H]1[C@@H]2C[C@H]1S2>>CC/C(O)=C(\P)N[C@H]1[C@@H]2C[C@H]1S2  -250 ± 4
CN(C)C(=N)F.CNC(F)N=S>>CNC(F)NS/N=C(\F)N(C)C  -125 ± 4
CN(C)C(=N)F.CNC(F)N=S>>CN/C(F)=N/SC(N)(F)N(C)C  -158 ± 4
C[C@@H]1O[Si@@H]1O.O=CC1(Cl)CO1>>C[C@@H]1O[Si@@]1(O)OC[C@]1(Cl)CO1  -220 ± 3
C=C=c1[nH]nnc1=C.S=C=C1SC1S>>C=Cc1[nH]nnc1CC1(S)SC1=C=S  -274 ± 4
BPC=C.FC1=CCC1Cl>>B/P=C/C[C@@]1(F)CC[C@@H]1Cl  -113 ± 3
C=CCC=C.CS/C=C(/C)O>>C=CC[C@@H](C)[C@H](SC)C(C)=O  -128 ± 3
C#COC(=N)Cl.N/C=C1/CCS1>>N=CC1(/C=C/OC(=N)Cl)CCS1  -231 ± 4
CNC(=S)N=O.N=CCC(N)Br>>CN/C(S)=N/OC(N)(Br)CC=N  -105 ± 9
C=CC(N)SN.OC1=NSCC1>>C[C@@H]([C@H](N)SN)N1SCC=C1O  -18 ± 4
CCC(O)C#N.Cl/C=C\CBr>>CC[C@@H](O)/C=N/[C@H](Cl)/C=C/Br  -23 ± 3
C=CC(N)SN.OC1=NSCC1>>NSC(N)CCOC1=NSCC1  -75 ± 4
N[C@@H]1OC[C@H]1F.OC=C=C=S>>OCC(=C=S)N[C@@H]1OC[C@H]1F  -67 ± 3
CC=C=C(C)C.OC/C=C/NBr>>C/C=C(/OC/C=C/NBr)C(C)C  -119 ± 4
C=NPCC.CCOC(=S)Br>>C=NP[C@@H](C)[C@@](S)(Br)OCC  -39 ± 3